Easiest reactions found, calculated (electronic energies, gas phase; products apart, ions in contact; closed-shell steps only; ±0.5 kcal/mol)

Reactions of CNC1CC(=O)C(=C=O)O1

| product | barrier (kcal/mol) | reaction energy (kcal/mol) |
|---|---|---|
| C/N=C/CC(=O)C(O)=C=O | 37.6 | 1.4 |
| C/N=C/CC(=O)C(=O)C=O | 43.8 | 0.4 |
| C/N=C\CC(=O)C(O)=C=O | 47.1 | 8.9 |
| O=C[C@]12CN[C@H](CC1=O)O2 | 48.5 | -12.3 |
| CN.O=C=C1OC=CC1=O | 57.1 | 16.9 |

Reactions of CC(=O)[NH2+]CO

| product | barrier (kcal/mol) | reaction energy (kcal/mol) |
|---|---|---|
| CC(=[NH2+])OCO | 25.6 | -15.7 |
| C=[NH+]C(C)=O.O | 28.8 | 0.3 |
| C/C(O)=[NH+]/CO | 41.8 | -16.3 |
| C/C(O)=[NH+]\CO | 41.8 | -8.5 |
| C=C(O)[NH2+]CO | 79.2 | 10.1 |

Reactions of C=CC(O)(O)C(=C)C(=C)C

| product | barrier (kcal/mol) | reaction energy (kcal/mol) |
|---|---|---|
| C=CC(=O)C(=C)C(=C)C.O | 43.3 | 4.9 |
| C=C=C(C)C.C=CC(=O)O | 50.7 | 7.5 |
| C#C.C=C(C)C(C)=C(O)O | 72.3 | 33.7 |
| C=CC(=C)C.C=CC(=O)O | 73.8 | -5.7 |

Reactions of C=C1NC[SiH2]O1

| product | barrier (kcal/mol) | reaction energy (kcal/mol) |
|---|---|---|
| CC1=NC[SiH2]O1 | 57.4 | -14.3 |
| C=C=NC[SiH2]O | 62.4 | 11.8 |
| CC1=[NH+]C[SiH-]O1 | 69.0 | 14.9 |

Reactions of C=C=C(C)C(O)Cl

| product | barrier (kcal/mol) | reaction energy (kcal/mol) |
|---|---|---|
| C=C=C(C)C=O.Cl | 29.4 | 6.3 |
| CC#CC.O=CCl | 39.0 | 9.5 |
| C#C/C(C)=C\O.Cl | 44.5 | 14.2 |
| C=C1[C@H](O)[C@@]1(C)Cl | 53.0 | 12.5 |
| C=C(O)/C(C)=C/Cl | 68.1 | -15.9 |

Reactions of CC1CC=C(F)ON1

| product | barrier (kcal/mol) | reaction energy (kcal/mol) |
|---|---|---|
| C=CC(=O)F.CC=N | 20.1 | -25.8 |
| C/C=C/C=C(/F)ON | 80.5 | 15.2 |